Calculated barriers (gas phase, no zero-point energy)

reactant: OB(O)C1C=C1
product: C=CC1OB1O
barrier: 44.0 ± 0.4 kcal/mol

reactant: OB(O)C1C=C1
product: C#CCB(O)O
barrier: 54.4 ± 2.0 kcal/mol

reactant: OB(O)C1C=C1
product: OB(O)C1=CC1
barrier: 59.7 ± 0.5 kcal/mol

reactant: OB(O)C1C=C1
product: C1=CC1.O=BO
barrier: 75.0 ± 0.4 kcal/mol